Calculated start, saddle point and product (electronic energies, gas phase; from a machine-learned potential, ±0.5 kcal/mol)

OB(O)C/C=C/[SiH3] → C=CC[SiH3].O=BO

Reactant (Å):
C 1.00 0.34 0.75
C 0.44 0.14 -0.45
C -0.81 0.80 -0.94
Si 2.52 -0.57 1.30
B -2.12 -0.07 -0.63
O -2.16 -0.94 0.40
O -3.27 0.05 -1.36
H 0.56 1.10 1.40
H 0.87 -0.61 -1.11
H -0.74 1.02 -2.00
H -0.95 1.76 -0.43
H 3.62 0.37 1.61
H 2.94 -1.48 0.22
H 2.25 -1.36 2.52
H -1.32 -0.99 0.86
H -3.19 0.67 -2.08

Transition state (Å), 44.0 kcal/mol above it:
C 0.66 0.14 0.80
C 0.43 0.36 -0.60
C -0.68 1.06 -1.04
Si 2.16 -0.81 1.35
B -2.00 -0.16 -0.49
O -1.79 -0.80 0.58
O -3.05 -0.09 -1.37
H 0.38 0.99 1.41
H 0.94 -0.27 -1.31
H -0.79 1.21 -2.11
H -1.05 1.88 -0.43
H 3.33 0.07 1.53
H 2.48 -1.82 0.32
H 1.88 -1.49 2.63
H -0.36 -0.51 0.90
H -2.91 0.50 -2.11

Product (Å), at 19.1 kcal/mol:
C 0.40 -0.16 0.60
C 0.20 0.14 -0.85
C -0.11 1.35 -1.34
Si 2.22 -0.37 1.01
B -2.95 -0.84 0.28
O -2.97 -1.74 1.11
O -2.96 0.12 -0.61
H -0.01 0.64 1.22
H 0.37 -0.68 -1.54
H -0.19 1.51 -2.41
H -0.27 2.20 -0.69
H 2.92 0.90 0.74
H 2.80 -1.42 0.14
H 2.39 -0.75 2.42
H -0.12 -1.09 0.88
H -2.08 0.42 -0.90

Changing bonds at start, saddle and product (Å; atoms numbered as listed): C3–B5 1.59, 1.89, 3.94; O6–H15 0.96, 1.50, 2.94; C1–H15 2.68, 1.22, 1.09